Calculated reactions, lowest barriers found (gas phase, no zero-point energy; products apart; from a machine-learned potential)

product, barrier, reaction energy (kJ/mol)

From COC1(OCO)CC1
C=O.COC1(O)CC1	203 ± 1	66 ± 1  (loss of formaldehyde)
COC1=CC1.OCO	345 ± 1	182 ± 1
COC1CC1.O=CO	403 ± 8	-19 ± 1  (loss of formic acid)
From CC(C=N)C(C)(C)Cl
C=C(C)C(C)C=N.Cl	217 ± 2	86 ± 2  (loss of hydrogen chloride)
C/C(=C\N)C(C)(C)Cl	282 ± 2	1 ± 2  ([1,3] hydrogen shift)
C/C(=C/N)C(C)(C)Cl	285 ± 2	8 ± 2  ([1,3] hydrogen shift)
C[C@@H](C=N)[C@@H](C)CCl	286 ± 3	16 ± 2
C/C=C\N.C=C(C)Cl	288 ± 2	115 ± 2
C[C@@H]1[C@H](N)C[C@]1(C)Cl	325 ± 9	30 ± 2
CC(C)(Cl)[C@@H]1C[C@@H]1N	389 ± 2	53 ± 2
C#N.CCC(C)(C)Cl	423 ± 3	34 ± 2  (loss of hydrogen cyanide)